Calculated reactions (electronic energies, gas phase; reactants and products apart)

N=C1C[NH:1][C@@H:2]([Cl:3])C(=O)[C@H]1F → N=C1C[N:1]=[CH:2]C(=O)C1F.[ClH:3] (loss of hydrogen chloride): broken N1-H4, C2-Cl3; formed Cl3-H4; barrier 30.4 ± 0.7 kcal/mol, energy change 10.0 ± 0.7 kcal/mol

O=C1[C@H](Cl)[NH:3]C[C:2](=[NH:1])[C@@H]1F → O=C1[C@H](Cl)[N:3]2C[C@:2]2([NH2:1])[C@@H]1F (rearrangement): broken N3-H4; formed N1-H4, C2-N3; barrier 73.9 ± 0.7 kcal/mol, energy change 15.2 ± 0.7 kcal/mol

N=C1CN[C@@H:1](Cl)C(=[O:2])[C@H]1F → N=C1CN[C:1](Cl)=C([OH:2])C1F ([1,3] hydrogen shift): broken C1-H3; formed O2-H3; barrier 77.0 ± 0.7 kcal/mol, energy change 3.8 ± 0.7 kcal/mol

N=C1[C@H](F)C(=[O:4])[C@H:3](Cl)[NH:2][CH2:1]1 → N=C(C(F)/C(=[CH:3]\Cl)[OH:4])[CH:1]=[NH:2] (rearrangement): broken C1-H5, N2-C3; formed O4-H5; barrier 79.1 ± 0.7 kcal/mol, energy change 17.8 ± 0.7 kcal/mol

O=C1[C@H](Cl)N[CH2:3][C:2](=[NH:1])[C@@H]1F → O=C([C@H](Cl)N[CH3:3])[C@@H](F)[C:2]#[N:1] (rearrangement): broken N1-H4, C2-C3; formed C3-H4; barrier 102.7 ± 0.7 kcal/mol, energy change 3.8 ± 0.7 kcal/mol

* * *

C/C([OH:1])=[C:2](\C)C[N:3]=[S:4] → CC(=[O:1])[C:2]1(C)C[N:3]1[SH:4] (rearrangement): broken O1-H5; formed C2-N3, S4-H5; barrier 13.4 ± 2.1 kcal/mol, energy change -8.3 ± 2.1 kcal/mol

C/[C:2](C[N:3]=[S:4])=C(/O)[CH3:1] → C[C:2]1(C(O)=[CH2:1])C[N:3]1[SH:4] (rearrangement): broken C1-H5; formed C2-N3, S4-H5; barrier 33.5 ± 2.1 kcal/mol, energy change 1.3 ± 2.1 kcal/mol

C/C(O)=C(/C[N:2]=S)[CH3:1] → CC(=[OH+])C(C[NH:2][S-])=[CH2:1] ([1,4] hydrogen shift): broken C1-H3; formed N2-H3; barrier 43.4 ± 2.1 kcal/mol, energy change 12.2 ± 2.1 kcal/mol

C/C(O)=C(\C)[CH2:1]N=[S:2] → C/C(O)=C(C)/[CH:1]=N/[SH:2] ([1,3] hydrogen shift): broken C1-H3; formed S2-H3; barrier 44.4 ± 2.1 kcal/mol, energy change -26.2 ± 2.1 kcal/mol

* * *

C1=[CH:3]C[CH:4]=C1.OC/[CH:1]=[CH:2]/O → OC[C@H:1]1[C@H:2](O)[C@@H:4]2C=C[C@H:3]1C2 ([4+2] cycloaddition): formed C1-C3, C2-C4; barrier 23.1 ± 0.4 kcal/mol, energy change -24.7 ± 0.4 kcal/mol

C1=C[CH:4]=[CH:3]C1.OC/[CH:1]=C/[OH:2] → OC[C@H:1](C=[O:2])[C@@H:4]1C=CC[CH2:3]1 (addition): broken O2-H5; formed C1-C4, H5-C3; barrier 28.4 ± 0.4 kcal/mol, energy change -26.2 ± 0.4 kcal/mol

C1=C[CH:3]=[CH:2]C1.OC/C=C/[OH:1] → OC/C=C/[O:1][CH:3]1C=CC[CH2:2]1 (addition): broken O1-H4; formed O1-C3, H4-C2; barrier 46.6 ± 0.4 kcal/mol, energy change -12.2 ± 0.4 kcal/mol

* * *

O=C(O)C/[CH:1]=C/[OH:2].[CH2:3]=[PH:4] → O=C(O)C[CH:1](C=[O:2])[PH:4][CH3:3] (addition): broken O2-H5; formed C1-P4, H5-C3; barrier 7.4 ± 0.6 kcal/mol, energy change -38.5 ± 0.6 kcal/mol

O=C(O)[CH2:2]/C=[CH:1]/O.[CH2:3]=[PH:4] → O=C(O)/[CH:2]=C/[CH:1](O)[PH:4][CH3:3] (addition): broken C2-H5; formed C1-P4, H5-C3; barrier 19.4 ± 0.6 kcal/mol, energy change -27.0 ± 0.6 kcal/mol

O=C(O)C/C=C/[OH:1].[CH2:2]=[PH:3] → O=C(O)C/C=C/[O:1][CH2:2][PH2:3] (addition): broken O1-H4; formed O1-C2, H4-P3; barrier 42.2 ± 0.6 kcal/mol, energy change -14.0 ± 0.6 kcal/mol

* * *

C(=[CH2:1])[OH:2].O[CH:4]=[O:3] → O[CH:4]([CH2:1]C=[O:2])[OH:3] (addition): broken O2-H5; formed C1-C4, H5-O3; barrier 23.2 ± 0.2 kcal/mol, energy change -10.7 ± 0.2 kcal/mol

C(=[O:3])[OH:4].O[CH:2]=[CH2:1] → O[CH:2]([CH3:1])[O:3]C=[O:4] (addition): broken O4-H5; formed C1-H5, C2-O3; barrier 24.6 ± 0.2 kcal/mol, energy change -23.0 ± 0.2 kcal/mol

C(=[O:3])[OH:4].O[CH:2]=[CH2:1] → O[CH2:2][CH2:1][O:3]C=[O:4] (addition): broken O4-H5; formed C1-O3, C2-H5; barrier 45.6 ± 0.2 kcal/mol, energy change -11.8 ± 0.2 kcal/mol

* * *

N[C:1]1=C(OCF)[CH2:2]1 → N[C:1]C(OCF)=[CH2:2] (ring opening): broken C1-C2; barrier 24.6 ± 0.5 kcal/mol, energy change -4.3 ± 0.5 kcal/mol

FCOC1=C([NH2:1])[CH2:2]1 → FCOC1=[CH:2]C1=[NH:1].[H:3][H:4] (loss of hydrogen): broken N1-H3, C2-H4; formed H3-H4; barrier 73.3 ± 0.5 kcal/mol, energy change 28.3 ± 0.5 kcal/mol

FCOC1=[C:2]([NH2:1])[CH2:3]1 → FCOC(=[C:2]=[NH:1])[CH3:3] (rearrangement): broken N1-H4, C2-C3; formed C3-H4; barrier 77.4 ± 0.5 kcal/mol, energy change -24.4 ± 0.5 kcal/mol

NC1=[C:1]([O:2][CH2:3][F:4])C1 → NC1=[C:1]([F:4])C1.[O:2]=[CH2:3] (loss of formaldehyde): broken C1-O2, C3-F4; formed C1-F4; barrier 81.1 ± 0.5 kcal/mol, energy change 21.5 ± 0.5 kcal/mol

NC1=[C:1]([O:2]CF)[CH2:3]1 → FC[OH:2].NC1=[C:1]=[CH:3]1 (fragmentation): broken C1-O2, C3-H4; formed O2-H4; barrier 81.6 ± 0.5 kcal/mol, energy change 25.2 ± 0.5 kcal/mol

* * *

CN(C)[CH:4]=[CH2:3].FC(F)/[CH:1]=C/[OH:2] → CN(C)[C@H:4]([C@H:1](C=[O:2])C(F)F)[CH3:3] (addition): broken O2-H5; formed C1-C4, H5-C3; barrier 12.4 ± 0.8 kcal/mol, energy change -24.6 ± 0.8 kcal/mol

CN(C)[CH:4]=[CH2:3].O/[CH:1]=C/[CH:2](F)F → CN(C)[C@@H:4]([C@@H:1](O)C=[C:2](F)F)[CH3:3] (addition): broken C2-H5; formed C1-C4, H5-C3; barrier 48.9 ± 0.8 kcal/mol, energy change -13.3 ± 0.8 kcal/mol

CN(C)[CH:3]=[CH2:2].FC(F)/C=C/[OH:1] → CN(C)[CH2:3][CH2:2][O:1]/C=C/C(F)F (addition): broken O1-H4; formed O1-C2, H4-C3; barrier 62.8 ± 0.8 kcal/mol, energy change -10.3 ± 0.8 kcal/mol

C[N:3](C)C=[CH2:2].O/C=C/[CH:1](F)F → C[NH+:3](C)[CH-][CH2:2][C:1](F)(F)/C=C/O (addition): broken C1-H4; formed C1-C2, H4-N3; barrier 76.3 ± 0.8 kcal/mol, energy change 32.6 ± 0.8 kcal/mol

C[N:4](C=[CH2:3])[CH3:5].O/[CH:2]=[CH:1]/C(F)F → C/[N:4]=C\[CH2:3][C@@H:2](O)[C@H:1](C(F)F)[CH3:5] (two become one): broken N4-C5; formed C1-C5, C2-C3; barrier 82.2 ± 2.1 kcal/mol, energy change -29.1 ± 0.8 kcal/mol

* * *

C=C[C:4](C)=[CH2:3].CC(/C=[CH:1]/O)=[CH2:2] → C=C[C@@:4]1(C)[C@H:1](O)C=C(C)[CH2:2][CH2:3]1 ([4+2] cycloaddition): formed C1-C4, C2-C3; barrier 24.5 ± 0.4 kcal/mol, energy change -36.5 ± 0.4 kcal/mol

C=C(C)[CH:3]=[CH2:4].CC(/C=[CH:1]/O)=[CH2:2] → C=C(C)[C@@H:3]1[CH2:2]C(C)=C[C@@H:1](O)[CH2:4]1 ([4+2] cycloaddition): formed C1-C4, C2-C3; barrier 26.2 ± 0.4 kcal/mol, energy change -37.6 ± 0.4 kcal/mol

CC(C=[CH2:4])=[CH2:3].C[C:1](/C=C/O)=[CH2:2] → CC1=C[CH2:4][C:1](C)(/C=C/O)[CH2:2][CH2:3]1 ([4+2] cycloaddition): formed C1-C4, C2-C3; barrier 28.9 ± 0.5 kcal/mol, energy change -38.4 ± 0.4 kcal/mol

C=C(C)/[CH:1]=C/[OH:2].C=C[C:4](C)=[CH2:3] → C=C[C@@H:4](C)[CH2:3][C@H:1](C=[O:2])C(=C)C (addition): broken O2-H5; formed C1-C3, H5-C4; barrier 32.5 ± 0.4 kcal/mol, energy change -21.9 ± 0.4 kcal/mol